Calculated relative energies of isomers, eV (gas phase, no zero-point energy; best shapes found; machine-learned potential, ±0.03 eV)

isomer,energy
C[C@]1(F)NC=C[C@@H]1N,0.00
CC(F)/C(N)=C\C=N,0.30
C[C@]1(F)NC[C@@H]2N[C@@H]21,0.52
C[C@]1(F)[N-]C=C[C@@H]1[NH3+],1.99

isomer,energy
C=C1C[C@H](C)[C@@H](O)[C@H](F)C1,0.00
C[C@H]1C[C@@]2(C)C[C@@H](F)[C@@H]1O2,0.00
C=C(CCF)CC(C)C=O,0.78
C=C(CCC)CC(F)C=O,0.82

isomer,energy
CS/C=C/C(N)=O,0.00
CC(C=S)C(N)=O,0.00
CS/C=C/C(=N)O,0.48
CSC(N)C=C=O,1.06
CSC=C=C(N)O,1.68

isomer,energy
CC(C)C1CNC(=N)C1,0.00
CC(C)C(C)(N)CC#N,0.12
CC(C)C(CN)CC#N,0.28
CC(C)C(C=C=N)CN,1.45
CC(C)C1C[C]NNC1,2.89